Calculated reaction path (electronic energies, gas phase; ±0.7 kcal/mol)

CC#CN1CNN=CO1 → CC1=C=NCNN1C=O ([3,3] sigmatropic shift)

Start (Å)
C 1.02 1.88 2.19
C 0.19 1.16 1.22
C -0.50 0.59 0.42
N -1.34 -0.07 -0.44
C -1.17 -1.53 -0.43
N 0.15 -1.94 -0.81
N 0.77 -1.16 -1.80
C 0.12 -0.16 -2.24
O -1.07 0.35 -1.80
H 0.68 2.91 2.30
H 0.95 1.40 3.16
H 2.06 1.89 1.88
H -1.41 -1.89 0.56
H -1.89 -1.90 -1.15
H 0.80 -2.03 -0.04
H 0.52 0.41 -3.07

Saddle point (Å), 10.1 kcal/mol above the start
C 1.16 1.95 1.80
C 0.19 1.16 1.06
C -0.67 0.53 0.49
N -1.59 -0.14 -0.21
C -1.33 -1.55 -0.27
N 0.02 -1.90 -0.79
N 0.82 -1.02 -1.41
C 0.19 -0.03 -2.00
O -1.09 0.10 -1.98
H 0.89 3.00 1.83
H 1.24 1.59 2.83
H 2.15 1.86 1.35
H -1.38 -1.94 0.75
H -2.09 -2.01 -0.89
H 0.56 -2.47 -0.17
H 0.81 0.75 -2.43

Product (Å), -30.0 kcal/mol from the start
C 1.67 1.11 1.13
C 0.38 0.66 0.56
C -0.83 0.48 1.11
N -1.86 -0.18 0.89
C -1.52 -1.41 0.07
N -0.19 -1.34 -0.52
N 0.29 -0.02 -0.71
C -0.14 0.63 -1.86
O -0.73 0.12 -2.77
H 2.07 1.98 0.60
H 1.54 1.38 2.18
H 2.41 0.31 1.07
H -1.59 -2.33 0.66
H -2.28 -1.40 -0.70
H 0.49 -1.79 0.08
H 0.16 1.69 -1.83

Bond lengths, start to saddle to product (Å; atoms in order): N4–O9 1.45, 1.85, 3.84; C2–N7 3.85, 3.36, 1.44


C=NOC(=O)/C(F)=N/C#N → C#N.N#C/N=C(\F)C(=O)O (loss of hydrogen cyanide)

Start (Å)
C 0.97 -0.55 -2.91
N 0.24 0.24 -2.24
O 0.26 -0.19 -0.88
C -0.43 0.65 -0.08
O -0.99 1.65 -0.38
C -0.40 0.11 1.33
F 0.14 -1.08 1.48
N -0.87 0.79 2.28
C -0.83 0.29 3.53
N -0.84 -0.06 4.64
H 1.04 -0.34 -3.97
H 1.50 -1.39 -2.47

Saddle point (Å), 32.8 kcal/mol above the start
C 0.79 0.13 -2.70
N 0.07 -0.86 -2.64
O -0.98 -0.67 -1.04
C -0.47 0.15 -0.24
O 0.09 1.23 -0.55
C -0.50 -0.23 1.23
F -1.09 -1.39 1.47
N -0.03 0.52 2.12
C -0.10 0.15 3.41
N -0.11 -0.08 4.54
H 1.51 0.26 -3.50
H 0.61 0.91 -1.78

Product (Å), -41.5 kcal/mol from the start
C 1.40 0.43 -4.07
N 1.19 0.49 -2.94
O -1.07 -1.03 -0.70
C -0.46 -0.35 0.08
O 0.54 0.47 -0.17
C -0.80 -0.37 1.56
F -1.79 -1.18 1.85
N -0.19 0.33 2.42
C -0.56 0.25 3.71
N -0.79 0.27 4.84
H 1.59 0.37 -5.12
H 0.73 0.44 -1.14

Bond lengths, start to saddle to product (Å; atoms in order): C1–H12 1.08, 1.22, 3.01; N2–O3 1.43, 1.92, 3.53; O5–H12 4.46, 1.37, 0.98